Computed activation energies (gas phase, electronic energies; relative to separate molecules)

product, barrier (kcal/mol)

**O=C1C[C@@H]2C[C@]12F**
C=CCC(F)=C=O	25.1 ± 0.5
O=C1CC=C(F)C1	56.5 ± 2.1
C=C1C(=O)CC1F	67.7 ± 2.1
O=C1CCC=C1F	70.7 ± 2.1
C=C(O)C1(F)C=C1	78.1 ± 0.5
OC1=C[C@@H]2C[C@]12F	96.1 ± 0.5


**C=C(C)P(C)Cl.NC(O)=C=CO**
CP(Cl)C(C)(C)/C(=C/O)C(N)=O	18.1 ± 0.8  (addition)
CC(C/C(=C/O)C(N)=O)P(C)Cl	19.5 ± 0.8  (addition)
CC(C/C(C=O)=C(/N)O)P(C)Cl	20.0 ± 0.8  (addition)
CP(Cl)C(C)(C)/C(=C/O)C(=N)O	28.0 ± 0.8  (addition)
CP(Cl)C(C)(C)NC(O)=C=CO	57.1 ± 0.9  (addition)


**CN(O)C(C)(C)CCl**
CC/C(C)=[N+](/C)O.[Cl-]	53.6 ± 0.6  (loss of chloride)
C=NC(C)(C)CCl.O	57.9 ± 0.6  (loss of water)
C/N=C(/C)CCl.CO	97.4 ± 0.6  (loss of methanol)